Calculated relative energies of isomers, kJ/mol (electronic energies, gas phase; best shapes found)

isomer,energy
C[C@@]12CC[C@@H](OC1)O2,0
C/C=C(/C)COC=O,6 ± 1
CC1=CCC(O)OC1,15 ± 1
C=CC(C)COC=O,15 ± 1
C/C(=C/CC=O)CO,55 ± 1
C/C(=C/C=C/O)CO,78 ± 1

isomer,energy
C[C@@H]1B[C@@](C)(CO)N=C1,0
B[C@@]1(C)C=N[C@@H](CO)C1,36 ± 3
B/C(C)=C\N=C(/C)CO,63 ± 3

isomer,energy
CC1=CC(Br)=C(F)CC1(C)O,0
CC1=CC(F)=C(Br)[C@H](O)[C@H]1C,2 ± 3
C[C@H]1C(F)=C(Br)C=C[C@]1(C)O,8 ± 3
C[C@@H]1C=C(Br)C(F)=C[C@@]1(C)O,14 ± 3
C[C@@]1(O)CC(F)=C(Br)[C@H]2C[C@H]21,34 ± 3
C[C@@H]1CC(Br)=C(F)[C@H]2O[C@@]12C,57 ± 3

isomer,energy
CC[C@@H]1OCN[C@@]1(C)O,0
CCC(OCN)C(C)=O,19 ± 3
C=C(O)C(CC)OCN,61 ± 3

isomer,energy
CCN1CN=C(C)C1C,0
C[C@@H]1N2CC[C@]1(C)NC2,4 ± 3
C/C=N/CC/C(C)=N\C,59 ± 3

isomer,energy
C=C/C=C(\Cl)C(C)S,0
C=C/C=C(/Cl)C(C)S,6 ± 2
C=CC[C@@]1(Cl)S[C@@H]1C,8 ± 2
C=CCC(=S)C(C)Cl,10 ± 2
C=CC/C(Cl)=C(/C)S,12 ± 2
C=CCC(S)(Cl)C=C,35 ± 2

isomer,energy
C=CC1=PC1,0
C=C=CC=P,27 ± 1
C=C=C1CP1,60 ± 1
C=C=C=CP,76 ± 2
C1#CCPC1,188 ± 1

isomer,energy
O=C(F)BOC1CCC1,0
O[C@@]1(F)BO[C@@H]2CC[C@@H]21,9 ± 3
BO[C@@H]1CC[C@@H]1C(=O)F,22 ± 3
OB[C@@](O)(F)[C@@H]1C=CC1,60 ± 3
C=COBC(O)(F)C=C,84 ± 3

isomer,energy
B1CCCC12CC2,0
C=CBC(=C)CC,28 ± 2
C=CB1CCC1C,36 ± 2
C=CBC1(C)CC1,49 ± 2
C=C/B=C(\C)CC,111 ± 2
CC1(C2BC2)CC1,155 ± 2

isomer,energy
N=C1N=[PH](O)CC=C1P,0
N=C1C(P)=CCPN1O,203 ± 3
NC1=C(P)CCP=[N+]1[O-],231 ± 3
[NH-]C1=C(P)C=CP[NH+]1O,331 ± 3